Partners for CP(C)CF: lowest computed barriers found (gas phase, electronic energies; reactants and products apart; closed-shell steps only; ±0.6 kcal/mol)

- silane → CP(CF)C[SiH3].[H][H] (barrier 80.8 kcal/mol, reaction energy 4.7 kcal/mol)
- methyl vinyl ether → CO[C@@H](C)[C@H](F)P(C)C (barrier 83.2 kcal/mol, reaction energy -22.5 kcal/mol)
- methanethiol → CF.CSP(C)C (barrier 76.6 kcal/mol, reaction energy -11.1 kcal/mol)
- ethanol → C.CCOP(C)CF (barrier 72.1 kcal/mol, reaction energy -9.9 kcal/mol)
- vinyl alcohol → C=COP(C)C.CF (barrier 77.6 kcal/mol, reaction energy -8.1 kcal/mol)